Calculated reactions, lowest barriers found (gas phase, electronic energies; machine-learned potential)

reaction, barrier, reaction energy (kcal/mol)
CN1CNC(=O)C(N)C1>>CN1CN=C(O)C(N)C1  44.6 ± 0.6  8.2 ± 0.6
CN1CNC(=O)C(N)C1>>C[NH+]1CN=C([O-])C(N)C1  61.9 ± 0.6  35.7 ± 0.6
CN1CNC(=O)C(N)C1>>CN(C=N)CC(N)C=O  75.6 ± 0.6  18.5 ± 0.6
CN1CNC(=O)C(N)C1>>CN1C[NH2+]C([O-])=C(N)C1  81.2 ± 0.6  41.3 ± 0.7
CN1CNC(=O)C(N)C1>>CN1CC(N)N(C=O)C1  97.9 ± 2.1  5.8 ± 0.6
CN1CNC(=O)C(N)C1>>CN(CCN)CN=C=O  102.9 ± 0.6  12.5 ± 0.6